[1,6] hydrogen shift, calculated barrier and reaction energy (gas phase, no zero-point energy; closed-shell steps only; machine-learned potential)

(barrier, reaction energy; kcal/mol)
C=C=C=C(OP)/C(O)=C/N → CC#C/C(OP)=C(\[O-])C=[NH2+]: 40.7 ± 0.8, 5.3 ± 0.7
C#CSCPO → C=C=[S+]CP[O-]: 45.0 ± 0.5, 39.3 ± 2.0
OC1C=C=NC=C1 → OC1=C[C]N=CC1: 45.5 ± 0.5, 6.5 ± 0.5
C=C(C)N(O)/C(Cl)=C/C → C=C[C-](Cl)[N+](O)=C(C)C: 56.2 ± 0.7, 25.3 ± 0.7
CC(O)=C=C1N=NCC1N → CC([O-])=C=C1N=[NH+]CC1N: 56.5 ± 0.7, 25.6 ± 2.1